Calculated reactions (electronic energies, gas phase; closed-shell steps only; machine-learned potential)

**COC1=CCOC1(C)O**

| product | barrier (kJ/mol) |
|---|---|
| CO/C(=C/CO)C(C)=O | 183 ± 2 |
| C=CC(O)(OC)C(C)=O | 249 ± 2 |
| COc1ccoc1C.O | 255 ± 2 |
| CO[C@@]12CCO[C@]1(C)O2 | 258 ± 2 |
| C=C1OCC=C1OC.O | 261 ± 2 |
| CO/C=C/COC(C)=O | 333 ± 2 |
| C.COC1=CCOC1=O | 343 ± 2 |

**CCCSC(C)(N)OC**

| product | barrier (kJ/mol) |
|---|---|
| CCCSC(C)=N.CO | 209 ± 3 |
| C=C(N)SCCC.CO | 232 ± 3 |
| C=C(OC)SCCC.N | 303 ± 3 |
| CC(C)CSC(C)(N)O | 440 ± 3 |

**CCCNCCC#CN**

| product | barrier (kJ/mol) |
|---|---|
| C=C=C(N)CNCCC | 276 ± 3 |
| CCCNC/C=C\[C]N | 290 ± 3 |
| CCCN1CCC=C1N | 295 ± 9 |
| CCCNCCC=C=N | 323 ± 3 |